Calculated reactions, lowest barriers found (gas phase, no zero-point energy; products apart; closed-shell steps only)

COC(CP(C)C)(OC)C(F)F
→ CO.CO/C(=C/P(C)C)C(F)F: Ea = 293 ± 4 kJ/mol, ΔE = +73 ± 4 kJ/mol
→ CO.COC(CP(C)C)=C(F)F: Ea = 323 ± 4 kJ/mol, ΔE = +121 ± 4 kJ/mol
→ C=O.COC(CP(C)C)C(F)F: Ea = 378 ± 9 kJ/mol, ΔE = +60 ± 4 kJ/mol